Lowest calculated barriers found (gas phase, electronic energies; reactants and products apart; closed-shell steps only; machine-learned potential)

reaction, barrier, reaction energy (eV)
C=C1N=CC(Cl)=N1.C=C1OC1(C)Cl>>C[C@]1(Cl)O[C@@]12C[C@]1(C2)N=CC(Cl)=N1,1.11 ± 0.10,-1.33 ± 0.04
C#C/C=C\O.c1ccncc1>>O/C=C\C1=C[C@H]2C=C[C@@H]1N=C2,1.69 ± 0.03,-0.47 ± 0.03
C#C/C=C\O.c1ccncc1>>O[C@H]1C=C=C[C@H]2C=NC=C[C@H]21,2.06 ± 0.03,1.04 ± 0.03
C#C/C=C\O.c1ccncc1>>O[C@H]1C=C=C[C@@H]2C=CN=C[C@@H]21,2.23 ± 0.03,1.01 ± 0.03
C#C/C=C\O.c1ccncc1>>C#C[C@H](C=O)[C@@H]1C=NC=CC1,2.24 ± 0.03,0.40 ± 0.03
C#C/C=C\O.c1ccncc1>>OCC=C=Cc1ccccn1,2.56 ± 0.03,-0.92 ± 0.03
C#C/C=C\O.c1ccncc1>>C=C=CC(O)c1ccccn1,2.79 ± 0.03,-0.87 ± 0.03
COc1ccc(/C=C\O)cc1>>C=O.O/C=C\c1ccccc1,4.72 ± 0.02,0.56 ± 0.02